Calculated reactions and barriers (gas phase, no zero-point energy; relative to separate molecules; machine-learned potential, ±0.4 kcal/mol)

reactant: C(C=[CH2:4])=[CH2:3].O=C(O)[C:2]1=[CH:1]C1
product: O=C(O)[C@:2]12C[C@H:1]1[CH2:3]C=C[CH2:4]2
bonds: formed C1–C3, C2–C4
reaction energy: -75.2 kcal/mol
barrier: 10.2 kcal/mol

reactant: C1=C(C(=[O:1])[OH:2])C1.C=C[CH:4]=[CH2:3]
product: C=C[CH2:4][CH2:3][O:1]C(C1=CC1)=[O:2]
bonds: broken O2–H5; formed O1–C3, H5–C4
reaction energy: -11.9 kcal/mol
barrier: 39.0 kcal/mol